Isomers by computed energy, kcal/mol (gas phase, electronic energies; best shapes found; ±0.6 kcal/mol)

CC/C(=C(/C)C=N)C(C)C  0
C/C=C(\C(C)=C/N)C(C)C  0
C/C(=C/N)C1(C(C)C)CC1  8
C=C(/C(C)=C\NC)C(C)C  10

---

CN1COC(Br)SC1  0
CN(CBr)COC=S  3
CN1COC(S)(Br)C1  4
CN1COC(SBr)C1  5